Loss of hydrogen fluoride, calculated (electronic energies, gas phase; products apart; closed-shell steps only; ±0.6 kcal/mol)

barrier, reaction energy in kcal/mol
C/N=C(\Cl)[C@H](CN)[C@H](C)F | C=CC(CN)/C(Cl)=N/C.F | 64.0 | 17.8
CC(C)(F)/C=C/N | CC(C)=C=CN.F | 69.5 | 29.7
C=C1CCS[C@H]1[C@@H](N)F | C=C1CCSC1C=N.F | 43.1 | 17.1
C/C=C(/CC)C(C)CF | C=C(C)/C(=C\C)CC.F | 61.2 | 8.8
CSC(C)(F)C[SiH3] | CS/C(C)=C\[SiH3].F | 51.0 | 14.6
C[C@@](N)(F)[C@@](C)(O)P | CC(=N)C(C)(O)P.F | 47.1 | 12.9